Loss of hydrogen fluoride, calculated (gas phase, electronic energies; products apart; closed-shell steps only; ±3 kJ/mol)

(barrier, reaction energy; kJ/mol)
- CC1C=C(F)SP(C)O1 → CC1C#CSP(C)O1.F: 336, +206
- NC/C(=N\CCF)C1CC1 → C=C/N=C(\CN)C1CC1.F: 272, +43
- O=S(=O)(Cl)CC(F)F → F.O=S(=O)(Cl)/C=C/F: 273, +86
- C=CCOC(F)(Cl)NC → C=CCO/C(Cl)=N\C.F: 184, +63
- C/C=N/C(F)NC → C/C=N/C=N\C.F: 144, +56
- C[C@@H](Cl)C[C@@H](N)F → CC(Cl)CC=N.F: 202, +74
- CC(C)[C@@](C)([C@H](O)F)N(C)C → CC(C)C(C)(C=O)N(C)C.F: 178, +34
- NCC1(F)COC1 → F.NCC1=COC1: 297, +85
- CC1(F)CNOC(=O)O1 → CC1=CNOC(=O)O1.F: 265, +81
- CO/C=N/C(C)(C)F → C=C(C)/N=C/OC.F: 255, +82
- C/N=C1N=CC\1=N/F → F.[C-]#[N+]/C(C#N)=N\C: 258, -185
- COC(=O)C(C)CCF → C=CC(C)C(=O)OC.F: 266, +61
- C=C=COC(N)(F)C=O → C=C=COC(=N)C=O.F: 166, +33
- CC[C@@H]1OC[C@H](F)N[C@H]1F → C[C@@H]1[C@@H]2OC[C@H]1N[C@H]2F.F: 290, +52
- CC1(F)CNOC(=O)O1 → C=C1CNOC(=O)O1.F: 235, +93